Computed activation energies (electronic energies, gas phase; relative to separate molecules; ±2 kJ/mol)

{
  "reactant": "C/C=C(/F)N=C=S",
  "reactions_kj_mol": [
    {
      "product": "C=C/C(F)=N\\C=S",
      "barrier": 189,
      "type": "[1,5] hydrogen shift"
    },
    {
      "product": "CC=C=NC(F)=S",
      "barrier": 262,
      "type": "[1,3] shift of a group"
    },
    {
      "product": "C=CC1(F)N=C1S",
      "barrier": 287
    }
  ]
}

{
  "reactant": "C=C(S)C(CC)CO",
  "reactions_kj_mol": [
    {
      "product": "C=O.CC/C=C(/C)S",
      "barrier": 181,
      "type": "loss of formaldehyde"
    },
    {
      "product": "CCC(CO)C(C)=S",
      "barrier": 224,
      "type": "[1,3] hydrogen shift"
    },
    {
      "product": "C/C(S)=C/CO.C=C",
      "barrier": 242,
      "type": "loss of ethylene"
    },
    {
      "product": "C=C(S)C(=C)CC.O",
      "barrier": 297,
      "type": "loss of water"
    },
    {
      "product": "CC[C@H]1COC[C@@H]1S",
      "barrier": 307
    },
    {
      "product": "C=C=S.CCCCO",
      "barrier": 312
    },
    {
      "product": "CC[C@H]1COC[C@H]1S",
      "barrier": 316
    }
  ]
}

{
  "reactant": "C=C(S)CC=N.CC(F)C#CF",
  "reactions_kj_mol": [
    {
      "product": "CC(F)=C=C(F)C(C)(S)CC=N",
      "barrier": 129,
      "type": "addition"
    }
  ]
}